Calculated reactions, lowest barriers found (electronic energies, gas phase; products apart; closed-shell steps only)

reactant: N/C=C/C#CC#CNCF
product: C=NC#CC#C/C=C/N.F
reaction energy: 13.4 ± 0.7 kcal/mol
barrier: 52.2 ± 0.8 kcal/mol

reactant: N/C=C/C#CC#CNCF
product: N=CCC#CC#CNCF
reaction energy: 3.7 ± 0.7 kcal/mol
barrier: 64.5 ± 0.7 kcal/mol

reactant: N/C=C/C#CC#CNCF
product: N/C=C/C#CC=C=NCF
reaction energy: -5.8 ± 0.7 kcal/mol
barrier: 72.6 ± 0.7 kcal/mol

reactant: CC1=C2CC(=CC1)C=CO2
product: CC1=CC[C@@]23C=CO[C@@]12C3
reaction energy: -32.9 ± 0.4 kcal/mol
barrier: 36.8 ± 0.6 kcal/mol

reactant: CC1=C2CC(=CC1)C=CO2
product: C[C@@H]1C=C[C@@]23C=CO[C@@]12C3
reaction energy: -29.9 ± 0.4 kcal/mol
barrier: 36.9 ± 0.5 kcal/mol

reactant: CC1=C2CC(=CC1)C=CO2
product: C=C1CC[C@@]23C=CO[C@@]12C3
reaction energy: -30.9 ± 0.4 kcal/mol
barrier: 39.5 ± 0.4 kcal/mol

reactant: CC1=C2CC(=CC1)C=CO2
product: C=CC1=CCC(=C)C(=O)C1
reaction energy: -50.8 ± 0.4 kcal/mol
barrier: 57.4 ± 0.6 kcal/mol

reactant: CC1=C2CC(=CC1)C=CO2
product: CC1=C2OCC=C3[C@@H]2[C@H]3C1
reaction energy: 7.8 ± 0.4 kcal/mol
barrier: 77.6 ± 2.1 kcal/mol

reactant: C=CCC[C@@H](OC)[C@H](F)Cl
product: C=CCC/C(=C/F)OC.Cl
reaction energy: 19.0 ± 0.7 kcal/mol
barrier: 63.1 ± 0.7 kcal/mol

reactant: C=CCC[C@@H](OC)[C@H](F)Cl
product: C=CCC/C(=C\Cl)OC.F
reaction energy: 9.9 ± 0.7 kcal/mol
barrier: 69.2 ± 0.7 kcal/mol

reactant: C=CCC[C@@H](OC)[C@H](F)Cl
product: C.C=CCCC(=O)C(F)Cl
reaction energy: -1.5 ± 0.7 kcal/mol
barrier: 91.0 ± 2.1 kcal/mol

reactant: C=CCC[C@@H](OC)[C@H](F)Cl
product: CO[C@@H]1CCCC[C@@]1(F)Cl
reaction energy: -26.9 ± 0.7 kcal/mol
barrier: 102.4 ± 0.7 kcal/mol

reactant: BN(N)NCOC(=O)O
product: BN(N)N=C.O=C(O)O
reaction energy: 12.2 ± 0.6 kcal/mol
barrier: 26.0 ± 0.6 kcal/mol

reactant: BN(N)NCOC(=O)O
product: BN=N.NCOC(=O)O
reaction energy: 29.2 ± 0.6 kcal/mol
barrier: 65.4 ± 0.6 kcal/mol